Calculated relative energies of isomers, kcal/mol (gas phase, no zero-point energy; best shapes found)

CCC1=C(C)C(F)(F)C=C1 < C=C1C(CC)C=CC1(F)F < C[C@H]1[C@@H]2C=CC(F)(F)[C@]12C
0.0, 1.6 ± 0.7, 4.3 ± 0.7

COSC#N < COC1=NS1 < CON=C=S
0.0, 18.6 ± 0.4, 26.5 ± 0.4

C=C1O[C@H]2[C@H](CF)[C@H]2S1 < CC(=O)SC1C=C1CF < C#CS[C@H]1[C@@H](O)[C@@H]1CF < C=C(O)SC1C=C1CF < C=C(S)OC1C=C1CF < C=C=[O+][C@@H]1[C@H]([S-])[C@H]1CF
0.0, 12.6 ± 0.6, 28.6 ± 0.6, 32.0 ± 0.6, 39.6 ± 0.7, 81.9 ± 2.1

C[SiH](F)C1=COCC1 < C[SiH]1CCOC=C1F < C=C[Si@H](C)[C@@H](F)C=O < C=C[SiH](C)/C(F)=C\O < CC/[Si](C)=C(/F)C=O
0.0, 52.3 ± 0.6, 57.4 ± 0.6, 64.5 ± 0.6, 69.8 ± 0.6